Lowest calculated barriers found (electronic energies, gas phase; products in contact; ±0.5 kcal/mol)

reaction, barrier, reaction energy (kcal/mol)
CCO[O-]>>[CH2-]COO,20,19
CCO[O-]>>CC=O.[OH-],33,-57
CCO[O-]>>COC[O-],60,-54